Calculated barriers (electronic energies, gas phase; closed-shell steps only)

{"reactant": "COCCC(=O)C(O)B(O)O", "reactions_ev": [{"product": "COC/C=C(/O)C(O)B(O)O", "barrier": 3.1, "error": 0.03, "type": "[1,3] hydrogen shift"}, {"product": "OB(O)[C@H](O)[C@]1(O)CCOC1", "barrier": 3.47, "error": 0.03}, {"product": "C=O.CCC(=O)C(O)B(O)O", "barrier": 4.07, "error": 0.03, "type": "loss of formaldehyde"}, {"product": "COCC(=O)CC(O)B(O)O", "barrier": 4.16, "error": 0.09}, {"product": "COCCC=O.O=CB(O)O", "barrier": 4.75, "error": 0.03}]}

* * *

{"reactant": "CC(=O)C(O)Br", "reactions_ev": [{"product": "Br.CC(=O)C=O", "barrier": 1.78, "error": 0.02, "type": "loss of hydrogen bromide"}, {"product": "C[C@]1(O)O[C@@H]1Br", "barrier": 2.1, "error": 0.02}, {"product": "C.O=CBr.[C-]#[O+]", "barrier": 2.97, "error": 0.02}, {"product": "C/C(O)=C(\\O)Br", "barrier": 3.12, "error": 0.02, "type": "[1,3] hydrogen shift"}, {"product": "CC=O.O=CBr", "barrier": 4.3, "error": 0.02, "type": "loss of acetaldehyde"}]}